Easiest reactions found, calculated (electronic energies, gas phase; reactants and products apart; closed-shell steps only)

From CC(F)(CC=O)CCCS
  C=C(CC=O)CCCS.F   energy change 16.9 ± 0.7 kcal/mol, Ea = 57.0 ± 0.7 kcal/mol
  C/C(=C/CCS)CC=O.F   energy change 14.6 ± 0.7 kcal/mol, Ea = 57.8 ± 0.7 kcal/mol
  C=C(F)CCCS.C=CO   energy change 33.8 ± 0.7 kcal/mol, Ea = 62.5 ± 0.7 kcal/mol
  C/C(F)=C\CCS.C=CO   energy change 32.5 ± 0.7 kcal/mol, Ea = 62.8 ± 0.7 kcal/mol
  CC(C)(F)CCCSC=O   energy change -9.1 ± 0.7 kcal/mol, Ea = 70.9 ± 0.7 kcal/mol
  C=CCC(C)(F)CC=O.S   energy change 19.8 ± 0.7 kcal/mol, Ea = 73.3 ± 0.7 kcal/mol
  CC(C)(F)CCCS.[C-]#[O+]   energy change -2.9 ± 0.7 kcal/mol, Ea = 85.7 ± 0.8 kcal/mol
  C=S.CCC(C)(F)CC=O   energy change 25.4 ± 0.7 kcal/mol, Ea = 88.5 ± 2.1 kcal/mol
From CCB(OC)C1=CC1
  C=C=CB(CC)OC   energy change -18.3 ± 0.6 kcal/mol, Ea = 40.0 ± 2.1 kcal/mol
  C=C.COBC1=CC1   energy change 34.3 ± 0.6 kcal/mol, Ea = 51.2 ± 0.6 kcal/mol
From CP1CSC1=O.C[SiH2]C(C)N
  C[SiH2]C(C)NP(C)CS.[C-]#[O+]   energy change -7.5 ± 0.8 kcal/mol, Ea = 49.9 ± 0.8 kcal/mol
  C[SiH2]C(N)CC(=O)P(C)CS   energy change -5.9 ± 0.8 kcal/mol, Ea = 60.6 ± 0.8 kcal/mol
From CCCC(S)(CS)P(C)O
  CCC/C(=C/S)P(C)O.S   energy change 18.6 ± 0.7 kcal/mol, Ea = 64.8 ± 0.7 kcal/mol
  CCCC(=S)P(C)O.CS   energy change 15.8 ± 0.7 kcal/mol, Ea = 72.6 ± 0.7 kcal/mol
  CCC.CP(O)C(=S)CS   energy change 16.7 ± 0.7 kcal/mol, Ea = 79.7 ± 0.7 kcal/mol
  C=S.CCCC(S)P(C)O   energy change 27.4 ± 0.7 kcal/mol, Ea = 83.4 ± 0.7 kcal/mol
From CCNOC[SiH]1CCCN1
  CCNCO[SiH]1CCCN1   energy change -66.5 ± 0.7 kcal/mol, Ea = 42.9 ± 0.7 kcal/mol
  CC=N.OC[SiH]1CCCN1   energy change -19.4 ± 0.7 kcal/mol, Ea = 59.0 ± 0.7 kcal/mol
  CCNOC[Si@H]1C[C@@H]1CN   energy change 48.8 ± 0.7 kcal/mol, Ea = 81.6 ± 0.7 kcal/mol
From C[C@]1(Br)[C@H]2CN=C(Cl)NN21
  C=NC(=N)Cl.CC1(Br)C=N1   energy change 26.8 ± 0.7 kcal/mol, Ea = 51.0 ± 0.7 kcal/mol
  Br.C=C1C2CN=C(Cl)NN12   energy change 32.2 ± 0.7 kcal/mol, Ea = 55.9 ± 0.7 kcal/mol
  C[C@]1(Br)[C@H]2CN=C=NN21.Cl   energy change 52.5 ± 0.7 kcal/mol, Ea = 63.6 ± 0.7 kcal/mol
  CC1(Br)[C-]2CN=C(Cl)N[NH+]21   energy change 48.9 ± 0.8 kcal/mol, Ea = 68.3 ± 0.8 kcal/mol
  C[C@H](Br)[C@H]1CN=C(Cl)N=N1   energy change -7.1 ± 0.7 kcal/mol, Ea = 71.0 ± 2.1 kcal/mol
  CC1(Br)CCN=C(Cl)N=N1   energy change -0.7 ± 0.7 kcal/mol, Ea = 78.6 ± 2.1 kcal/mol